Isomers by computed energy, kcal/mol (electronic energies, gas phase; best shapes found; ±0.5 kcal/mol)

| isomer | energy |
|---|---|
| CC1=CC(=O)[SiH]1O | 0.0 |
| CC1=C2[C@H](O)[Si@@]12O | 37.9 |
| CC#C/C(O)=[SiH]\O | 53.5 |
| CC#C/C(O)=[SiH]/O | 53.5 |
| CC1=C=C(O)[SiH]1O | 56.1 |
| C/C(C#CO)=[SiH]/O | 58.2 |